Calculated reactions (gas phase, electronic energies; machine-learned potential, ±2 kJ/mol)

product, barrier (kJ/mol)

From CS(=O)CC=C=O
C=CC(=O)OSC	83
[CH2-][S+]1CCC(=O)O1	176
C=CC=O.C=S=O	202
C[S+](O)/C=C\[C-]=O	206
[CH2-][S+](O)CC=C=O	214
CS/C=C\C(=O)O	257
C=CSC.O=C=O	271